Calculated barriers (electronic energies, gas phase; relative to separate molecules; ±0.6 kcal/mol)

Reactions of BC(=C=S)NC.CC1=C=NNC1

| product | barrier (kcal/mol) | kind |
|---|---|---|
| B/C(NC)=C(\[S-])C1=C(C)C[NH+]=N1 | 0.8 | addition |

Reactions of C[C@@H](O)[C@@H](O)OC=N

| product | barrier (kcal/mol) | kind |
|---|---|---|
| CC(O)C=O.NC=O | 19.6 |  |
| C/C(O)=C\O.NC=O | 54.3 |  |
| CC(O)C=O.N=CO | 80.0 |  |